Computed reactant, transition state and product (gas phase, electronic energies; from a machine-learned potential, ±0.6 kcal/mol)

C=CC(N/C=C/C(F)F)C(=O)O → N=CC(C/C=C/C(=O)O)C(F)F ([3,3] sigmatropic shift)

Start (Å)
C -2.17 -0.46 1.05
C -1.16 0.19 0.47
N -0.63 -0.07 -0.77
C 0.73 0.33 -1.06
C 1.74 -0.24 -0.09
C 2.58 0.51 0.61
C -2.73 -0.06 2.36
F -2.66 -1.10 3.24
F -2.02 0.97 2.91
C 1.06 -0.17 -2.45
O 0.54 -1.13 -2.97
O 2.04 0.54 -3.02
H -2.64 -1.31 0.58
H -0.71 1.04 0.98
H -0.88 -0.96 -1.19
H 0.81 1.42 -1.06
H 1.72 -1.31 0.02
H 2.60 1.59 0.51
H 3.28 0.07 1.30
H -3.78 0.25 2.33
H 2.23 0.12 -3.87

Saddle point (Å), 32 kcal/mol above the start
C -1.18 -0.21 1.13
C -1.24 0.67 0.06
N -0.93 0.32 -1.19
C 0.99 0.26 -1.17
C 1.22 -0.69 -0.16
C 0.98 -0.35 1.16
C -1.57 0.23 2.51
F -1.00 -0.59 3.43
F -1.13 1.49 2.75
C 1.19 -0.16 -2.58
O 1.02 -1.28 -2.99
O 1.57 0.86 -3.37
H -1.32 -1.27 0.95
H -1.24 1.74 0.27
H -1.03 -0.69 -1.30
H 1.15 1.31 -0.98
H 1.28 -1.72 -0.46
H 1.10 0.67 1.49
H 1.08 -1.10 1.94
H -2.65 0.21 2.68
H 1.64 0.51 -4.26

Product (Å), -9 kcal/mol from the start
C -1.05 -0.20 1.08
C -1.77 0.77 0.17
N -2.38 0.49 -0.91
C 1.57 0.28 -1.24
C 1.00 -0.49 -0.32
C 0.47 -0.00 0.99
C -1.54 -0.03 2.50
F -0.97 -0.96 3.31
F -1.17 1.19 2.98
C 2.05 -0.32 -2.51
O 1.97 -1.49 -2.81
O 2.61 0.61 -3.31
H -1.31 -1.22 0.78
H -1.73 1.81 0.47
H -2.35 -0.51 -1.10
H 1.70 1.34 -1.11
H 0.90 -1.55 -0.53
H 0.71 1.05 1.13
H 0.94 -0.56 1.80
H -2.62 -0.11 2.60
H 2.90 0.14 -4.10

Bond lengths, start to saddle to product (Å; atoms in order): N3-C4 1.45, 1.93, 3.97; C1-C6 4.87, 2.16, 1.54


N=C(C=O)NC(N)=O → N#CC=O.N=C(N)O

Start (Å)
N 1.84 -0.36 -1.12
C 1.24 0.02 -0.07
C 2.08 0.48 1.08
O 1.59 0.85 2.12
N -0.12 0.07 0.22
C -1.13 -0.28 -0.65
N -2.38 -0.08 -0.15
O -0.92 -0.69 -1.77
H 1.16 -0.64 -1.83
H 3.16 0.45 0.89
H -0.33 0.45 1.14
H -3.12 -0.48 -0.70
H -2.54 -0.01 0.84

Saddle point (Å), 39 kcal/mol above the start
N 1.81 -0.25 -1.25
C 1.56 0.10 -0.14
C 2.25 0.59 1.08
O 1.69 0.89 2.11
N -0.21 0.11 0.41
C -1.09 -0.24 -0.47
N -2.44 -0.21 -0.28
O -0.75 -0.64 -1.67
H 0.26 -0.57 -1.73
H 3.34 0.66 0.95
H -0.53 0.43 1.31
H -2.99 -0.70 -0.96
H -2.79 -0.17 0.66

Product (Å), 32 kcal/mol from the start
N 1.98 -0.26 -1.34
C 2.34 0.14 -0.32
C 2.94 0.64 0.94
O 2.29 0.94 1.90
N -0.61 0.11 0.58
C -1.44 -0.22 -0.33
N -2.81 -0.21 -0.29
O -1.01 -0.61 -1.54
H -0.05 -0.54 -1.55
H 4.03 0.71 0.90
H -1.09 0.39 1.43
H -3.26 -0.78 -0.99
H -3.22 -0.28 0.63

Bond lengths, start to saddle to product (Å; atoms in order): N1-H9 1.02, 1.66, 2.06; C2-N5 1.39, 1.85, 3.08; O8-H9 2.08, 1.01, 0.97


C=COC(F)(S)C(=C)C → C=C(C)C(F)=S.CC=O (loss of acetaldehyde)

Start (Å)
C -0.70 -2.40 -1.55
C -0.54 -1.11 -1.84
O -0.07 -0.10 -1.04
C 0.04 -0.25 0.33
F 0.87 -1.32 0.60
S -1.56 -0.51 1.18
C 0.64 1.02 0.88
C 1.61 0.95 1.80
C 0.07 2.30 0.36
H -0.45 -2.84 -0.60
H -1.09 -3.04 -2.33
H -0.76 -0.71 -2.81
H -2.06 -1.34 0.27
H 2.03 1.86 2.21
H 2.00 0.01 2.14
H 0.51 3.14 0.90
H 0.28 2.41 -0.70
H -1.01 2.32 0.49

Saddle point (Å), 30 kcal/mol above the start
C -0.99 -2.23 -1.36
C -0.39 -1.05 -1.82
O 0.22 -0.23 -1.06
C 0.03 -0.30 0.52
F 0.86 -1.34 0.83
S -1.62 -0.55 0.98
C 0.63 1.01 0.94
C 1.74 1.02 1.68
C -0.08 2.25 0.50
H -0.42 -2.83 -0.65
H -1.54 -2.80 -2.09
H -0.57 -0.68 -2.82
H -1.68 -1.66 -0.48
H 2.16 1.96 2.02
H 2.23 0.11 1.99
H 0.44 3.13 0.88
H -0.12 2.31 -0.59
H -1.10 2.26 0.87

Product (Å), -7 kcal/mol from the start
C -0.76 -2.14 -1.79
C -0.49 -0.73 -2.17
O 0.39 -0.05 -1.71
C -0.28 -0.28 1.44
F 0.43 -1.38 1.74
S -1.88 -0.39 1.25
C 0.54 0.92 1.33
C 1.85 0.86 1.61
C -0.14 2.18 0.89
H -0.08 -2.47 -1.01
H -0.66 -2.78 -2.66
H -1.16 -0.30 -2.94
H -1.79 -2.23 -1.44
H 2.47 1.74 1.53
H 2.32 -0.07 1.91
H 0.58 3.00 0.87
H -0.56 2.06 -0.10
H -0.95 2.44 1.57

Changing bonds at start, saddle and product (Å; atoms numbered as listed): O3-C4 1.39, 1.59, 3.23; S6-H13 1.34, 1.84, 3.26; C1-H13 2.50, 1.25, 1.09